Calculated relative energies of isomers, eV (electronic energies, gas phase; best shapes found; ±0.02 eV)

isomer,energy
C=C1C[C@H](C)S[C@@H]1C,0.00
C[C@H]1C[C@H]2C[C@@]2(C)S1,0.32
C/C=C(/C)CC(C)=S,0.54
C=C(/C=C/C)C(C)S,0.69
C=CC(=C)CC(C)S,0.71
C/C=C(\CC)CC=S,0.82